Isomers, calculated energies in kcal/mol (electronic energies, gas phase; best shapes found)

O=N/C=C\C(=O)O  0
O=C1OC1/C=N/O  9 ± 2
O=c1ccn(O)o1  9 ± 2
O=C=CC(O)N=O  18 ± 2

---

C=C(C)/C=N/S  0
CC1(S)C=NC1  7 ± 1
CC1=CN(S)C1  24 ± 1
CC1C=[N+](S)[CH-]1  60 ± 1

---

CC(=O)N1CCCOC1  0
CC(=O)N1COCC1C  2 ± 1
C=CCOCNC(C)=O  15 ± 1
CC1=NCOCC(C)O1  19 ± 1
C=CCOCNC(=C)O  41 ± 1

---

CC1=C(S)C(=O)N=CC1  0
C=C1CC=NC(O)C1=S  22 ± 1
C=C(CC=N)C(=S)C=O  32 ± 1
C=C([C]S)C/C=N\C=O  76 ± 1

---

C=C(/C=C\C)C(=O)O  0
CC=C=C(C)C(=O)O  9 ± 1
CCC1=C(C(=O)O)C1  30 ± 1
C/C=C1\CC1=C(O)O  50 ± 1
CCC1=CC1=C(O)O  68 ± 1

---

O=C(O)COCc1ccccc1  0
O=C1COC[C@H]2C=CC=C[C@@H]2O1  32 ± 1
O[C@]12COCC3=C[C@H]1C=C[C@@H]3O2  72 ± 1
O=C(O)COCC1=C=CC=CC1  77 ± 1